Loss of methane, calculated (gas phase, electronic energies; closed-shell steps only)

(barrier; kcal/mol)
- C[BH2-]/[NH+]=C/CC → BN[C]CC.C: 62.7 ± 0.5
- B/C(=C(/OC)C(=C)C)C(C)O → B/C(C(=O)C(=C)C)=C(/C)O.C: 63.6 ± 0.8
- C[C@H]1C[C@H](C)[C@@](C)(O)C=N1 → C.CC1=NC=C(O)C(C)C1: 73.1 ± 0.7
- CC/C(=N\O)C(C)(C)CC → C.C=C(N=O)C(C)(C)CC: 79.8 ± 0.7
- CNCC(C)(N)N → C.CNCC(=N)N: 80.4 ± 0.5
- CCC(C)(S)N(N)CN → C.CCC(=S)N(N)CN: 83.8 ± 2.1
- CC(C)(N)C(C)(C)F → C.CC(=N)C(C)(C)F: 84.9 ± 2.1
- CC(C)=C(Cl)C(C)F → C.C=C(C)/C(Cl)=C/F: 85.3 ± 2.1
- C/N=C(/C)C(C)O[SiH3] → C.C=N/C(C)=C\O[SiH3]: 86.0 ± 0.6
- CC1(C)CC(=O)P1 → C.CC1=PC(=O)C1: 89.7 ± 2.1
- C[C@H]1C[C@H](C)[C@@](C)(O)C=N1 → C.C[C@H]1C[C@H](C)C(=O)C=N1: 90.2 ± 0.7
- CC(C)(N)C(C)(C)F → C.C=C(N)C(C)(C)F: 104.3 ± 2.1